Loss of methanol, calculated (gas phase, no zero-point energy; products apart; closed-shell steps only; machine-learned potential)

barrier, reaction energy in eV
C=C(C)OC(C)(OC)OC → C=C(C)OC(=C)OC.CO: 3.15 ± 0.02, 1.15 ± 0.02
COC(O)(CO)C[SiH2]F → CO.O/C=C(\O)C[SiH2]F: 3.10 ± 0.03, 0.97 ± 0.03
C=C[C@](O)(C[C@@H](O)S)OC → C=C/C(O)=C/C(O)S.CO: 2.82 ± 0.03, 0.70 ± 0.03
C=C[C@](O)(C[C@@H](O)S)OC → C=CC(=O)CC(O)S.CO: 2.00 ± 0.03, 0.47 ± 0.03
COC1CN(CO)CN1 → CO.OCN1CC=NC1: 1.91 ± 0.03, 0.55 ± 0.03
C=CSC1(OC)CN1 → C=CSC1=NC1.CO: 2.71 ± 0.02, 0.90 ± 0.02
COC(C)(OC#CF)C(O)O → C=C(OC#CF)C(O)O.CO: 3.36 ± 0.03, 1.16 ± 0.03
C=C(Cl)/C(=C/O)OC → CO.O=CC1=C(Cl)C1: 2.96 ± 0.02, 2.06 ± 0.02
C=C(C(C)C)C(O)CO → C=C(C=O)C(C)C.CO: 4.20 ± 0.02, 0.57 ± 0.02
CNC(C)(OC)N(C)SC → C/N=C(\C)N(C)SC.CO: 1.95 ± 0.03, 0.36 ± 0.03
COC1(O)OCON=C1N=S → CO.O=C1OCON=C1N=S: 1.96 ± 0.09, 0.40 ± 0.09
CCN(OC)C(C)N=S → C/C=N\C(C)N=S.CO: 2.72 ± 0.09, -0.68 ± 0.09